Isomers, calculated energies in kcal/mol (gas phase, electronic energies; best shapes found; machine-learned potential)

isomer,energy
C1=Cc2sncc2C1,0.0
N#CC1=C(S)C=CC1,4.5 ± 0.6
N=C=C1CC=CC1=S,24.0 ± 0.6
N=C=C1C=CC=C1S,27.1 ± 0.6
N=C1SC2=CCC=C12,32.5 ± 0.6

isomer,energy
C=C(CO)C(=O)C#N,0.0
N#CC(=O)C1COC1,15.7 ± 0.6
[O-]C1=C=[NH+][C@@H]2OC[C@H]12,44.3 ± 0.6

isomer,energy
C/C=C/C(=O)O,0.0
C=C(C)C(=O)O,0.5 ± 0.2
CC1=CC1(O)O,56.4 ± 0.2

isomer,energy
C/C(=N\O)NC(C)Br,0.0
C/C(=N\C(C)Br)NO,6.8 ± 0.6
C/C(N[O-])=[NH+]/C(C)Br,11.5 ± 0.6
C[C@H](Br)N[C@@H](C)N=O,21.6 ± 0.6

isomer,energy
CC1NC(=O)C(N)=C1O,0.0
C[C@@H]1NC(=O)C(=N)[C@H]1O,5.6 ± 0.6
C[C@@H]1NC(=O)C(=N)[C@@H]1O,6.0 ± 0.7
CC1NC(O)=C(N)C1=O,6.7 ± 0.6
CC1N=C(O)C(N)=C1O,12.8 ± 0.6
CC(N=C=O)/C(O)=C/N,17.1 ± 0.6
C[C@@H]1N=C([O-])C(=[NH2+])[C@@H]1O,38.2 ± 0.6
CC(N[C]O)C(O)=C=N,80.3 ± 0.6

isomer,energy
CC(N)C1=NCCO1,0.0
C/C(N)=C1/NCCO1,14.3 ± 0.6
CC(N)=C=NCCO,33.5 ± 0.6

isomer,energy
C=N/C(N)=C/CCO,0.0
CNC(=N)C1CCO1,1.8 ± 0.6
C/N=C(/N)C1CCO1,4.9 ± 0.6

isomer,energy
CC1=NC[C@@H](C)[C@@H]1C(C)(C)O,0.0
COC(C)(C)[C@@H]1C=NC[C@H]1C,17.5 ± 0.8
CC/C=N\C(C)=C/C(C)(C)O,20.9 ± 0.8

isomer,energy
CC[C@@]12OC(=S)N[C@@H]1NS2,0.0
CCC1(OC(=N)S)C=NS1,23.8 ± 0.7
CC/C(=C\N=S)OC(=N)S,32.9 ± 2.1
CCC1=CN(NC(=O)S)S1,33.4 ± 0.7

isomer,energy
O[SiH2]C#CCS,0.0
C1S[C@@H]1[C@H]1O[SiH2]1,24.1 ± 0.4
O=C([SiH3])/C=C\S,25.5 ± 0.4
SC/C=C1/O[SiH2]1,29.0 ± 0.4
[O-]C1=CC[SH+][SiH2]1,49.9 ± 0.4